Calculated reactions, lowest barriers found (electronic energies, gas phase; reactants and products apart)

Start: CCCO[C@@](S)(Cl)[C@H](C)O
→ CCCOC(=S)C(C)O.Cl: ΔE -0.6 ± 0.7 kcal/mol   activation energy 20.0 ± 0.7 kcal/mol  (loss of hydrogen chloride)
→ CC(O)C(=S)Cl.CCCO: ΔE 15.6 ± 0.7 kcal/mol   activation energy 39.0 ± 0.7 kcal/mol
→ CCCO/C(Cl)=C(\C)O.S: ΔE 17.0 ± 0.7 kcal/mol   activation energy 61.6 ± 0.7 kcal/mol  (loss of hydrogen sulfide)

---

Start: COC1(N)CN([SiH3])CO1
→ COC(=N)CN([SiH3])CO: ΔE -0.6 ± 0.6 kcal/mol   activation energy 45.6 ± 0.6 kcal/mol
→ CO.N=C1CN([SiH3])CO1: ΔE 12.9 ± 0.6 kcal/mol   activation energy 50.0 ± 0.6 kcal/mol  (loss of methanol)
→ COCN([SiH3])CC(N)=O: ΔE -13.2 ± 0.6 kcal/mol   activation energy 74.5 ± 0.6 kcal/mol
→ COC(=N)OCN(C)[SiH3]: ΔE 2.3 ± 0.6 kcal/mol   activation energy 97.2 ± 0.6 kcal/mol

---

Start: CC(=S)C1NC1(C)C
→ CC(C)=[NH+]/C=C(/C)[S-]: ΔE -5.7 ± 0.6 kcal/mol   activation energy 27.4 ± 0.6 kcal/mol  (ring opening)
→ CC(C)=[NH+]/C=C(\C)[S-]: ΔE 4.5 ± 0.6 kcal/mol   activation energy 36.2 ± 0.6 kcal/mol  (ring opening)
→ CC1=CC(C)(C)NS1: ΔE -13.2 ± 0.6 kcal/mol   activation energy 50.5 ± 2.1 kcal/mol  ([1,3] shift of a group)
→ C=C(C)N/C=C(\C)S: ΔE -3.2 ± 0.6 kcal/mol   activation energy 51.9 ± 0.6 kcal/mol
→ CC1=C(C(C)(C)N)S1: ΔE 17.4 ± 0.6 kcal/mol   activation energy 60.5 ± 0.6 kcal/mol

---

Start: C=CSCCN.C=NC(S)CS
→ NCCSCCC/N=C(\S)CS: ΔE -34.2 ± 0.8 kcal/mol   activation energy 30.0 ± 0.8 kcal/mol  (addition)
→ C=NC(CS)S[S+]([CH-]C)CCN: ΔE 15.2 ± 0.8 kcal/mol   activation energy 37.6 ± 0.8 kcal/mol  (addition)
→ C=N[C@@H](CS)S[C@@H](C)SCCN: ΔE -23.2 ± 0.8 kcal/mol   activation energy 38.2 ± 0.9 kcal/mol  (addition)
→ C=N[C@@H](S)CS[C@H](C)SCCN: ΔE -19.2 ± 0.8 kcal/mol   activation energy 38.3 ± 0.9 kcal/mol  (addition)
→ C=NC(CS)SCCSCCN: ΔE -20.0 ± 0.8 kcal/mol   activation energy 55.4 ± 0.8 kcal/mol  (addition)

---

Start: CCSC(C)(N)/N=N\C
→ CC=S.CN/N=C(/C)N: ΔE -2.2 ± 0.7 kcal/mol   activation energy 36.3 ± 0.7 kcal/mol
→ CCSC(C)=N.CN=N: ΔE 0.2 ± 0.6 kcal/mol   activation energy 40.1 ± 2.1 kcal/mol

---

Start: O=C(F)C(C=S)CF
→ C=C(C=S)C(=O)F.F: ΔE 5.9 ± 0.6 kcal/mol   activation energy 52.3 ± 0.6 kcal/mol  (loss of hydrogen fluoride)
→ O=C(F)/C(=C/S)CF: ΔE -4.9 ± 0.6 kcal/mol   activation energy 54.9 ± 0.6 kcal/mol  ([1,3] hydrogen shift)
→ F.O=C=C(C=S)CF: ΔE 19.7 ± 0.6 kcal/mol   activation energy 58.2 ± 0.6 kcal/mol  (loss of hydrogen fluoride)
→ C=CC=S.O=C(F)F: ΔE 12.9 ± 0.6 kcal/mol   activation energy 65.5 ± 0.6 kcal/mol
→ O/C(F)=C(\C=S)CF: ΔE 2.9 ± 0.6 kcal/mol   activation energy 66.1 ± 0.6 kcal/mol  ([1,3] hydrogen shift)
→ OC1(F)SC=C1CF: ΔE 20.8 ± 0.6 kcal/mol   activation energy 66.7 ± 0.6 kcal/mol
→ FCC(F)C=S.[C-]#[O+]: ΔE 17.7 ± 0.6 kcal/mol   activation energy 94.0 ± 0.6 kcal/mol  (loss of carbon monoxide)

---

Start: C#CC(C)(N)N=C=C
→ CC(N)=C=CCC#N: ΔE -33.4 ± 0.6 kcal/mol   activation energy 16.4 ± 0.6 kcal/mol  ([3,3] sigmatropic shift)
→ C#CC(C)=N.CC#N: ΔE -14.8 ± 0.6 kcal/mol   activation energy 20.7 ± 0.6 kcal/mol
→ C#CC(=C)N.CC#N: ΔE -11.2 ± 0.6 kcal/mol   activation energy 29.1 ± 0.6 kcal/mol
→ C#CC(=C)N=C=C.N: ΔE 15.4 ± 0.6 kcal/mol   activation energy 74.2 ± 0.6 kcal/mol  (loss of ammonia)

---

Start: C=CCC(CC)C(=C)F
→ C=CCC/C(F)=C/CC: ΔE -0.5 ± 0.6 kcal/mol   activation energy 34.8 ± 0.7 kcal/mol  ([3,3] sigmatropic shift)
→ CCC1=C(F)CCCC1: ΔE -23.6 ± 0.6 kcal/mol   activation energy 67.4 ± 0.7 kcal/mol
→ C=C=C.CC/C=C(/C)F: ΔE 32.8 ± 0.6 kcal/mol   activation energy 69.3 ± 0.6 kcal/mol
→ C#CC(CC)CC=C.F: ΔE 27.5 ± 0.6 kcal/mol   activation energy 74.1 ± 0.7 kcal/mol  (loss of hydrogen fluoride)
→ CC[C@@H]1CC=C[C@]1(C)F: ΔE -21.4 ± 0.6 kcal/mol   activation energy 92.7 ± 0.7 kcal/mol